Easiest reactions found, calculated (gas phase, electronic energies; products apart; closed-shell steps only)

reactant: ClC(CCBr)C1CCC1
product: BrCCC=C1CCC1.Cl
barrier: 233 ± 3 kJ/mol
reaction energy: 90 ± 3 kJ/mol

reactant: ClC(CCBr)C1CCC1
product: Br.C=CC(Cl)C1CCC1
barrier: 259 ± 3 kJ/mol
reaction energy: 99 ± 3 kJ/mol

reactant: ClC(CCBr)C1CCC1
product: CC/C=C/C(Cl)CCBr
barrier: 353 ± 9 kJ/mol
reaction energy: -15 ± 3 kJ/mol